Loss of carbon monoxide, calculated (gas phase, electronic energies; products apart; closed-shell steps only)

(reaction energy, barrier; kcal/mol)
CC(=N)[SiH2]C(=O)F | CC(=N)[SiH2]F.[C-]#[O+] | -31.3 ± 0.5 | 17.3 ± 0.5
C[C@@H](F)[Si@H]1CN(O)COC1=O | C[C@@H](F)[Si@H]1CN(O)CO1.[C-]#[O+] | -17.0 ± 0.8 | 20.2 ± 0.8
CC(=N)C(=O)[SiH2]O | C[C]N[SiH2]O.[C-]#[O+] | 23.2 ± 0.5 | 32.1 ± 0.5
CCC1(C=O)NCNO1 | CCC(=O)NCN.[C-]#[O+] | -51.7 ± 0.6 | 53.8 ± 2.1
CCN(C#N)C=O | CCN=C=N.[C-]#[O+] | 14.0 ± 0.5 | 57.4 ± 0.5
CC(N)C(=S)C=O | CC(N)[C]S.[C-]#[O+] | 48.3 ± 0.5 | 62.9 ± 0.5
C=C1OCC(N)C(=O)O1 | CC(=O)OCC=N.[C-]#[O+] | -4.6 ± 0.6 | 64.6 ± 0.6
CC1(N)CCSC1=O | CC1(N)CCS1.[C-]#[O+] | 26.7 ± 0.6 | 65.0 ± 0.6
C=C(C)COCOC=O | C=C(C)COCO.[C-]#[O+] | 8.7 ± 0.4 | 68.9 ± 0.4
NC1CNCC(=O)C1=O | N=CCNCC=O.[C-]#[O+] | 18.4 ± 0.6 | 72.6 ± 0.6
NC1CNCC(=O)C1=O | C=NCC(N)C=O.[C-]#[O+] | 15.9 ± 0.7 | 74.9 ± 0.6